[R]CC=O with dimethylamine (addition): calculated barriers against R (gas phase, electronic energies; relative to separate molecules; lowest routes found)

R = isopropenyl: C=C(C)CC=O.CNC → C=C(C)CC(O)N(C)C

barrier, kcal/mol
C=C(C)CC=O.CNC → C=C(C)CC(O)N(C)C: 23.8 ± 0.6
CNC.CSCC=O → CSCC(O)N(C)C: 22.3 ± 0.6
CNC.N#Cc1ccc(CC=O)cc1 → CN(C)C(O)Cc1ccc(C#N)cc1: 22.9 ± 1.0
CC=O.CNC → CC(O)N(C)C: 23.0 ± 0.4
C=CCCC=O.CNC → C=CCCC(O)N(C)C: 24.9 ± 0.7
CNC.COCC=O → COCC(O)N(C)C: 19.4 ± 0.6